Hydrogen shift, calculated (gas phase, electronic energies; closed-shell steps only; machine-learned potential, ±0.7 kcal/mol)

(barrier; kcal/mol)
ON1C(=S)CCC=C1F → O[N+]1=C(F)CCC=C1[S-]: 55
C[C@@H]1NNC[C@@]1(F)Br → C[C-]1N[NH2+]CC1(F)Br: 73
O=C=NCc1ccccc1 → O=C=N/C=C1/C=CC=CC1: 102
O=C=NCc1ccc(F)cc1 → O=C=N/C=C1/C=CC(F)=CC1: 102
N#Cc1ccc(CN=C=O)cc1 → N#CC1=CC/C(=C\N=C=O)C=C1: 103
O=C=NCc1ccncc1 → O=C=N/C=C1/C=CN=CC1: 104